Calculated reaction energies (gas phase, no zero-point energy; reactants and products apart; closed-shell steps only; from a machine-learned potential)

reactant: CC/[C:2](Cl)=N/C(F)=[CH2:1]
product: CC[C:2]1(Cl)N=C(F)[CH2:1]1
bonds: formed C1-C2
reaction energy: +1.3 ± 0.6 kcal/mol

reactant: C=[C:1](/N=[C:3](\Cl)CC)[F:2]
product: C=[C:1]=N[C:3](Cl)(CC)[F:2]
bonds: broken C1-F2; formed F2-C3
reaction energy: +8.9 ± 0.6 kcal/mol

reactant: C=C(F)/[N:1]=C(\Cl)[CH2:2]C
product: C=C(F)[NH:1]/C(Cl)=[CH:2]/C
bonds: broken C2-H3; formed N1-H3
reaction energy: +6.2 ± 0.6 kcal/mol

reactant: CC/C(Cl)=N/[C:2](=[CH2:1])[F:3]
product: CC/C(Cl)=N/[C:2]#[CH:1].[FH:3]
bonds: broken C1-H4, C2-F3; formed F3-H4
reaction energy: +29.5 ± 0.6 kcal/mol

reactant: C=C(F)/[N:1]=C(\Cl)[CH2:2]C
product: C=C(F)[NH:1]/C(Cl)=[CH:2]\C
bonds: broken C2-H3; formed N1-H3
reaction energy: +7.4 ± 0.6 kcal/mol

reactant: CN(P)/[CH:2]=[CH:1]/C.OC[P:4](CO)[CH3:3]
product: CN(P)[C@H:2]([C@@H:1](C)[P:4](CO)CO)[CH3:3]
bonds: broken C3-P4; formed C1-P4, C2-C3
reaction energy: -13.3 ± 0.8 kcal/mol

reactant: C=C=C(CC(=S)C(C)=[NH:2])[NH2:1]
product: C=C=C(CC(=S)C(C)=[NH2+:2])[NH-:1]
bonds: broken N1-H3; formed N2-H3
reaction energy: +26.2 ± 2.1 kcal/mol

reactant: C=[C:1]=C(CC(=S)[C:3](C)=[NH:4])[NH2:2]
product: C=[C:1]1C(=[NH:2])CC(=S)[C:3]1(C)[NH2:4]
bonds: broken N2-H5; formed C1-C3, N4-H5
reaction energy: -29.5 ± 0.7 kcal/mol

reactant: C=[C:1]=[C:2](N)CC(=S)C(=N)[CH3:3]
product: C=[CH:1][C:2]1(N)CC(=S)C(=N)[CH2:3]1
bonds: broken C3-H4; formed C1-H4, C2-C3
reaction energy: -26.8 ± 0.7 kcal/mol

reactant: C=C=C(C[C:2](C(C)=N)=[S:3])[NH2:1]
product: C=C=C1C[CH:2](C(C)=N)[S:3][NH:1]1
bonds: broken N1-H4; formed N1-S3, C2-H4
reaction energy: +4.2 ± 0.7 kcal/mol

reactant: BrC[C:4]1=C([CH2:3][O:2][CH3:1])CCC1
product: BrC[CH:4]1CCCC1=[CH2:3].[CH2:1]=[O:2]
bonds: broken C1-H5, O2-C3; formed C4-H5
reaction energy: +12.5 ± 0.7 kcal/mol

reactant: C[O:1][CH2:2]C1=C([CH2:3]Br)CCC1
product: Br/[CH:3]=C1\CCCC1=[CH2:2].C[OH:1]
bonds: broken O1-C2, C3-H4; formed O1-H4
reaction energy: +17.0 ± 0.7 kcal/mol